Loss of hydrogen sulfide, calculated reaction energy (gas phase, electronic energies; products apart; closed-shell steps only; ±3 kJ/mol)

reaction energy in kJ/mol
CC/C(CP)=N\C(=O)S → C/C=C(/CP)N=C=O.S: 52
CC/C(CP)=N\C(=O)S → C/C=C(\CP)N=C=O.S: 58
CC1=NC[C@H](C)[C@@]1(C)S → CC1=C(C)C(C)C=N1.S: 76
CC(C)(Cl)C(C)(S)CN → C=C(CN)C(C)(C)Cl.S: 86
CC(C)(Cl)C(C)(S)CN → C/C(=C\N)C(C)(C)Cl.S: 56
CNC(CP)CS → C=C(CP)NC.S: 53